Lowest calculated barriers found (gas phase, electronic energies; reactants and products apart; closed-shell steps only; ±0.7 kcal/mol)

Reactions of C=P.O=C(O)COc1ccccc1
- CPOC(=O)COc1ccccc1: energy change -33.5 kcal/mol   barrier 13.6 kcal/mol  (addition)
- CPO/C(O)=C/Oc1ccccc1: energy change -11.0 kcal/mol   barrier 28.4 kcal/mol  (addition)

---

Reactions of O=C(O)Cc1ccc(Cl)cc1.S
- O.O=C(S)Cc1ccc(Cl)cc1: energy change 6.1 kcal/mol   barrier 44.0 kcal/mol
- O=C(O)C[C@]1(S)C=C[C@H](Cl)C=C1: energy change 14.0 kcal/mol   barrier 52.5 kcal/mol  (addition)
- O=C(O)CC1=CC=C(Cl)C(S)C1: energy change 10.0 kcal/mol   barrier 57.2 kcal/mol  (addition)
- O=C(O)CC1=C[C@@H](S)[C@H](Cl)C=C1: energy change 13.3 kcal/mol   barrier 62.6 kcal/mol  (addition)
- Cc1ccc(Cl)cc1.O=C(O)S: energy change 1.5 kcal/mol   barrier 78.3 kcal/mol

---

Reactions of C#CCCC(=O)O.CN
- C#CCCC(O)(O)NC: energy change 1.1 kcal/mol   barrier 37.0 kcal/mol  (addition)
- C#CCCC(=O)NC.O: energy change -5.6 kcal/mol   barrier 41.6 kcal/mol

---

Reactions of C#CC1(N)C=C1.C/C(F)=C(\O)P
- C#C[C@@]1(N)C[C@H]1[C@](C)(F)C(=O)P: energy change -62.8 kcal/mol   barrier 19.2 kcal/mol  (addition)
- C=C(C1(N)C=C1)C(C)(F)C(=O)P: energy change -51.4 kcal/mol   barrier 21.8 kcal/mol  (addition)
- CC(F)(/C=C/C1(N)C=C1)C(=O)P: energy change -51.3 kcal/mol   barrier 25.5 kcal/mol  (addition)
- C=C(F)C(O)(P)/C=C/C1(N)C=C1: energy change -34.6 kcal/mol   barrier 38.2 kcal/mol  (addition)
- C=C(F)C(O)(P)C(=C)C1(N)C=C1: energy change -37.6 kcal/mol   barrier 41.0 kcal/mol  (addition)
- C=C(O/C(P)=C(\C)F)C1(N)C=C1: energy change -31.7 kcal/mol   barrier 49.2 kcal/mol  (addition)

---

Reactions of CBC.CC(C)CC(=O)O
- CB(C)O.CC(C)CC=O: energy change -27.0 kcal/mol   barrier 16.0 kcal/mol
- CB(C)CC(C)CC(=O)O.[H][H]: energy change 4.5 kcal/mol   barrier 31.3 kcal/mol

---

Reactions of F.O=C(O)Cc1ccco1
- OC(O)(F)Cc1ccco1: energy change -1.9 kcal/mol   barrier 34.9 kcal/mol  (addition)
- O.O=C(F)Cc1ccco1: energy change 6.0 kcal/mol   barrier 39.6 kcal/mol
- O=C(O)CC1(F)CC=CO1: energy change -3.9 kcal/mol   barrier 45.5 kcal/mol  (addition)
- O=C(O)CC1(F)C=CCO1: energy change -1.3 kcal/mol   barrier 47.9 kcal/mol  (addition)
- O=C(O)CC1=CCC(F)O1: energy change -3.6 kcal/mol   barrier 48.0 kcal/mol  (addition)
- O=C(O)CC1=CC(F)CO1: energy change 2.2 kcal/mol   barrier 49.3 kcal/mol  (addition)
- O=C(O)C[C@@H]1OC=C[C@H]1F: energy change 3.6 kcal/mol   barrier 49.5 kcal/mol  (addition)
- O=C(O)C[C@@H]1C=C[C@@H](F)O1: energy change -1.3 kcal/mol   barrier 51.5 kcal/mol  (addition)

---

Reactions of NCC(=O)O.c1cc[nH]c1
- NCC(=O)OC1CC=CN1: energy change 5.4 kcal/mol   barrier 33.7 kcal/mol  (addition)
- NCC(=O)OC1C=CNC1: energy change 9.4 kcal/mol   barrier 36.5 kcal/mol  (addition)
- N[C@@H](C(=O)O)[C@@H]1C=CCN1: energy change 3.3 kcal/mol   barrier 54.7 kcal/mol  (addition)

---

Reactions of O=C(O)CCl.c1ccoc1
- O=C(CCl)OC1C=COC1: energy change 1.3 kcal/mol   barrier 37.0 kcal/mol  (addition)
- O/C(=C\Cl)OC1CC=CO1: energy change 20.7 kcal/mol   barrier 51.5 kcal/mol  (addition)
- O/C(=C/Cl)OC1CC=CO1: energy change 21.1 kcal/mol   barrier 51.8 kcal/mol  (addition)
- O=C(O)[C@@H](Cl)[C@@H]1C=CCO1: energy change -5.4 kcal/mol   barrier 57.1 kcal/mol  (addition)
- O=C(CCl)[C@@H]1C=CO[C@@H]1O: energy change 5.1 kcal/mol   barrier 65.0 kcal/mol

---

Reactions of ClC#CC1=NOC=CC1
- C=CC=O.N#CC#CCl: energy change -16.0 kcal/mol   barrier 25.8 kcal/mol  (retro-[4+2] cycloaddition)
- N=C(C#CCl)/C=C\C=O: energy change -23.4 kcal/mol   barrier 59.4 kcal/mol
- ClC#C[C@@H]1C=C[C@@H]2ON12: energy change 19.2 kcal/mol   barrier 78.0 kcal/mol
- C=C/C=C(/C#CCl)N=O: energy change 20.2 kcal/mol   barrier 106.6 kcal/mol

---

Reactions of N#CCCC(=O)O.O=[N+]([O-])O
- O=C(O)CCC1=NON(O)O1: energy change 24.7 kcal/mol   barrier 48.0 kcal/mol  ([3+2] cycloaddition)

---

Reactions of C=CC(Br)(OC)SC
- C/C=C(\Br)OC.C=S: energy change 27.5 kcal/mol   barrier 47.3 kcal/mol
- C/C=C(\Br)SC.C=O: energy change 11.3 kcal/mol   barrier 53.1 kcal/mol  (loss of formaldehyde)
- C/C=C(/Br)SC.C=O: energy change 11.8 kcal/mol   barrier 61.2 kcal/mol  (loss of formaldehyde)
- C=CC(=S)Br.COC: energy change 22.5 kcal/mol   barrier 81.8 kcal/mol
- C=C=C(Br)SC.CO: energy change 33.2 kcal/mol   barrier 82.4 kcal/mol  (loss of methanol)

---

Reactions of CN.O=C(O)CC1CCC1
- CNC(=O)CC1CCC1.O: energy change -5.2 kcal/mol   barrier 36.7 kcal/mol
- CC1CCC1.CN.O=C=O: energy change -4.5 kcal/mol   barrier 52.6 kcal/mol  (loss of carbon dioxide)